Calculated reactions and barriers (gas phase, no zero-point energy; products apart; closed-shell steps only; from a machine-learned potential)

C[C@:1]12[NH:2][P:3]1[C@H:4]2CF>>C[C:1](=[NH:2])/[P:3]=[CH:4]/CF
broken C1–C4, N2–P3
barrier 38 ± 1 kcal/mol   ΔE -6 ± 1 kcal/mol

C[C@]12N[P:1]1[C@H:2]2[CH2:3]F>>CC1(/[CH:2]=[CH:3]/F)N[PH:1]1
broken P1–C2, C3–H4; formed P1–H4
barrier 41 ± 1 kcal/mol   ΔE -2 ± 1 kcal/mol

C[C@:1]12[NH:2][P:3]1[C@H:4]2CF>>C/[C:1]([P:3]=[NH:2])=[CH:4]/CF
broken C1–N2, P3–C4
barrier 45 ± 2 kcal/mol   ΔE -11 ± 1 kcal/mol

C[C@@]12[NH:1][P:2]1[C@@H:3]2CF>>CC1([CH2:3]CF)[N:1]=[P:2]1
broken N1–H4, P2–C3; formed C3–H4
barrier 53 ± 1 kcal/mol   ΔE -2 ± 1 kcal/mol

C[C@]12NP1[C@H:1]2[CH2:2][F:3]>>CC12NP1[C:1]2=[CH2:2].[FH:3]
broken C1–H4, C2–F3; formed F3–H4
barrier 72 ± 1 kcal/mol   ΔE 18 ± 1 kcal/mol

CC[CH2:1][CH:2](COC)[S:3]C>>CC/[CH:1]=[CH:2]/COC.C[SH:3]
broken C1–H4, C2–S3; formed S3–H4
barrier 73 ± 2 kcal/mol   ΔE 22 ± 1 kcal/mol

CSC(CC[CH3:1])[CH2:2][O:3]C>>CSC1CC[CH2:1][CH2:2]1.C[OH:3]
broken C1–H4, C2–O3; formed C1–C2, O3–H4
barrier 102 ± 1 kcal/mol   ΔE 0 ± 1 kcal/mol

CCCC(S[CH3:3])[CH2:1][O:2]C>>CCCC(S[CH2:3][O:2]C)[CH3:1]
broken C1–O2, C3–H4; formed C1–H4, O2–C3
barrier 108 ± 2 kcal/mol   ΔE -2 ± 1 kcal/mol